Lowest calculated barriers found (gas phase, no zero-point energy; products apart; closed-shell steps only)

From CO[C@@H]1C(=N)N2CON[C@H]1O2
- C=[N+]1O[C@H](N[O-])[C@H](OC)C1=N: barrier 45.9 ± 2.1 kcal/mol, ΔE 41.5 ± 2.2 kcal/mol

---

From O=c1onc(O)s1
- O=c1[nH]oc(=O)s1: barrier 47.6 ± 0.5 kcal/mol, ΔE -3.4 ± 0.5 kcal/mol
- O=C=O.OC1=NS1: barrier 50.7 ± 2.1 kcal/mol, ΔE 0.6 ± 0.5 kcal/mol